Addition, calculated reaction energy and barrier (gas phase, electronic energies; relative to separate molecules; closed-shell steps only)

reaction energy, barrier in eV
CC(=O)O.P>>CC(O)(O)P  0.24 ± 0.02  2.42 ± 0.02
C=P.O=C(O)Cc1ccccc1>>O/C(=C\c1ccccc1)OCP  0.39 ± 0.04  1.83 ± 0.04
C=CC(=C)C.O=C(O)CO>>C=C(C)C(C)OCC(=O)O  -0.50 ± 0.02  2.20 ± 0.02
Cl.O=C(O)CC(F)F>>OC(O)(Cl)CC(F)F  0.26 ± 0.02  1.19 ± 0.02
O=C(O)Cc1ccncc1.O=[O+][O-]>>O=C(O)Cc1ccncc1OOO  -2.07 ± 0.04  1.43 ± 0.10
C#N.CS(=O)(=O)CC(=O)O>>C=S(=O)(CC(=O)O)OC=N  1.82 ± 0.03  2.53 ± 0.03
NO.O=C(O)CCl>>NOC(O)(O)CCl  -0.26 ± 0.02  1.57 ± 0.02
O=C(O)CS.c1cc[nH]c1>>OC(O)(CS)n1cccc1  -0.13 ± 0.03  2.27 ± 0.03
CC(=O)O.O=C(O)CO>>CC(O)(O)OC(=O)CO  0.18 ± 0.02  0.57 ± 0.02
NC(=O)CC(=O)O.O=CO>>NC(O)(CC(=O)O)OC=O  0.24 ± 0.03  0.96 ± 0.03
C1=CCC=C1.O=C(O)CS>>O=C(CS)OC1CC=CC1  -0.57 ± 0.03  1.53 ± 0.03
O=C(O)CCF.c1cc[nH]c1>>O=C(CCF)OC1CC=CN1  0.23 ± 0.03  1.36 ± 0.03
COCC(=O)O.c1cc[nH]c1>>O=C(O)COCC1C=CCN1  0.17 ± 0.03  3.08 ± 0.04
NC(=O)CC(=O)O.O=CO>>N/C(=C\C(=O)O)OC(O)O  0.56 ± 0.03  1.41 ± 0.03
NCC(=O)O.O=CO>>NCC(O)(O)OC=O  0.01 ± 0.02  0.68 ± 0.02